Easiest reactions found, calculated (gas phase, no zero-point energy; reactants and products apart; closed-shell steps only)

Reactions of CC(C)C=C=O.CC(N)=C=O

| product | barrier (kcal/mol) | reaction energy (kcal/mol) | kind |
|---|---|---|---|
| CC(=N)C(=O)C(=O)CC(C)C | 34.7 ± 0.8 | -39.3 ± 0.8 | addition |
| CC(=C=O)NC(=O)CC(C)C | 35.9 ± 0.8 | -43.0 ± 0.8 | addition |

Reactions of FCNN=S.NCOCON

| product | barrier (kcal/mol) | reaction energy (kcal/mol) | kind |
|---|---|---|---|
| NOCOCNSNNCF | 42.4 ± 0.8 | -9.3 ± 0.8 | addition |

Reactions of C[SiH]1N=C(N)CC1(C)C

| product | barrier (kcal/mol) | reaction energy (kcal/mol) | kind |
|---|---|---|---|
| C[SiH]1NC(=N)CC1(C)C | 45.3 ± 0.6 | -2.1 ± 0.6 | [1,3] hydrogen shift |
| C[Si-]1NC(=[NH2+])CC1(C)C | 74.4 ± 0.6 | 33.5 ± 0.6 | [1,2] hydrogen shift |
| C.CC1(C)C=C(N)N=[SiH]1 | 81.2 ± 0.6 | 64.1 ± 0.6 | loss of methane |
| C[SiH]1[N-]C([NH3+])=CC1(C)C | 81.7 ± 0.6 | 54.7 ± 0.7 | [1,3] hydrogen shift |
| C[SiH]1NC(N)=CC1(C)C | 83.7 ± 0.6 | 9.3 ± 0.6 | [1,3] hydrogen shift |
| C[SiH](N=C=N)C(C)(C)C | 86.7 ± 0.6 | 6.9 ± 0.6 |  |

Reactions of C/N=C1\ON=CCC1Cl

| product | barrier (kcal/mol) | reaction energy (kcal/mol) | kind |
|---|---|---|---|
| CN1N=CCC(Cl)C1=O | 39.9 ± 2.1 | -34.3 ± 0.6 | [1,3] shift of a group |
| C/N=c1/cccno1.Cl | 56.1 ± 0.7 | 8.1 ± 0.6 | loss of hydrogen chloride |
| CNC1=C(Cl)CC=NO1 | 61.9 ± 0.7 | 5.2 ± 0.6 | [1,3] hydrogen shift |
| C=NC1=CCC=NO1.Cl | 63.9 ± 0.7 | 18.9 ± 0.6 | loss of hydrogen chloride |
| C/N=C1\OC(=N)CC1Cl | 73.5 ± 0.7 | -40.1 ± 0.6 |  |

Reactions of FCON1COC1

| product | barrier (kcal/mol) | reaction energy (kcal/mol) | kind |
|---|---|---|---|
| C=NOCF.C=O | 47.6 ± 0.5 | -2.1 ± 0.5 | retro-[2+2] cycloaddition |
| FCOCN1CO1 | 63.4 ± 0.7 | -0.7 ± 0.5 |  |
| FOCN1COC1 | 83.7 ± 0.5 | 47.6 ± 0.5 |  |

Reactions of C=C(N)C(=O)C(C)=S

| product | barrier (kcal/mol) | reaction energy (kcal/mol) | kind |
|---|---|---|---|
| C=C(N)C1(O)SC1=C | 47.2 ± 0.6 | 19.9 ± 0.6 |  |
| C=C(N)C(=O)C(=C)S | 60.3 ± 0.6 | 2.7 ± 0.6 | [1,3] hydrogen shift |
| C#CN.CC(S)=C=O | 67.2 ± 0.6 | 52.2 ± 0.6 |  |
| C=C=N.CC=S.[C-]#[O+] | 81.4 ± 0.6 | 37.3 ± 0.6 |  |

Reactions of CNCC(C)C(F)=C=O

| product | barrier (kcal/mol) | reaction energy (kcal/mol) | kind |
|---|---|---|---|
| C/C=C(\F)C=O.C=NC | 50.5 ± 0.6 | 3.8 ± 0.6 |  |
| C/C=C(\F)C(=O)CNC | 68.8 ± 0.7 | -20.7 ± 0.6 | [1,3] shift of a group |
| C/C=C/NC.OC#CF | 71.7 ± 0.7 | 59.8 ± 0.6 |  |
| CNCC(C)=C=C=O.F | 72.2 ± 0.6 | 8.4 ± 0.6 | loss of hydrogen fluoride |
| C=CCNC.OC#CF | 80.1 ± 0.6 | 65.3 ± 0.6 |  |

Reactions of C=C(F)N(O)S.CCNN(C)O

| product | barrier (kcal/mol) | reaction energy (kcal/mol) | kind |
|---|---|---|---|
| C=C(F)N(O)S.CCN[NH+](C)[O-] | 10.6 ± 0.8 | 16.9 ± 0.8 |  |